Retro-[2+1] cycloaddition, calculated (gas phase, no zero-point energy; products apart; machine-learned potential, ±0.5 kcal/mol)

barrier, reaction energy in kcal/mol
CC1(N)C(=O)N1Cl | C/C(N)=N\Cl.[C-]#[O+] | 24 | -29
O=C=NC/N=C1\CO1 | C=O.[C-]#[N+]CN=C=O | 39 | 9
CCC#CC1OC1=O | CCC#CC=O.[C-]#[O+] | 32 | -12
NC1(OCl)OC1=O | NC(=O)OCl.[C-]#[O+] | 18 | -38
NC/N=C1/SC1=O | NCN=C=S.[C-]#[O+] | 9 | -28